Calculated start, saddle point and product (gas phase, no zero-point energy; from a machine-learned potential, ±2 kJ/mol)

C[C@]1(O)O[C@]1(/C=C\O)CCl → CC(O)(O)/C(=C\C=O)CCl

Start (Å)
C -2.396 -0.245 -0.296
C -0.974 0.169 -0.505
O -0.917 1.321 -1.237
O -0.066 -0.877 -0.894
C 0.166 -0.191 0.370
C 1.342 0.708 0.398
C 2.239 0.848 -0.590
O 2.252 0.205 -1.769
C -0.040 -1.038 1.592
Cl 1.353 -2.120 1.853
H -2.462 -1.233 0.145
H -2.901 0.479 0.339
H -2.895 -0.260 -1.263
H -0.033 1.698 -1.140
H 1.500 1.281 1.302
H 3.069 1.532 -0.487
H 1.472 -0.373 -1.796
H -0.914 -1.670 1.496
H -0.131 -0.411 2.476

Saddle point (Å), 83 kJ/mol above the start
C -2.233 -0.210 -0.210
C -0.802 0.137 -0.544
O -0.848 1.402 -1.127
O -0.150 -0.853 -1.274
C 0.247 -0.083 0.502
C 1.527 0.493 0.444
C 2.188 0.803 -0.722
O 1.781 0.471 -1.908
C -0.150 -0.952 1.654
Cl 1.172 -1.456 2.726
H -2.322 -1.214 0.193
H -2.651 0.512 0.488
H -2.795 -0.162 -1.139
H 0.003 1.604 -1.529
H 2.101 0.533 1.356
H 3.164 1.277 -0.681
H 0.921 -0.198 -1.765
H -0.604 -1.857 1.265
H -0.883 -0.431 2.268

Product (Å), -42 kJ/mol from the start
C -2.131 -0.412 -0.214
C -0.739 0.022 -0.622
O -0.867 1.362 -1.014
O -0.377 -0.823 -1.682
C 0.322 -0.088 0.503
C 1.616 0.263 0.377
C 2.289 0.792 -0.807
O 1.780 1.003 -1.898
C -0.197 -0.641 1.800
Cl 0.984 -0.763 3.121
H -2.151 -1.454 0.093
H -2.523 0.221 0.578
H -2.757 -0.297 -1.093
H -0.043 1.609 -1.454
H 2.261 0.144 1.237
H 3.359 1.006 -0.669
H 0.427 -0.461 -2.074
H -0.585 -1.644 1.641
H -1.007 -0.018 2.170

Bond lengths, start to saddle to product (Å; atoms in order): O4–C5 1.46, 1.98, 2.41; O8–H17 0.97, 1.10, 2.00; O4–H17 1.85, 1.35, 0.96


C=C1OC(C)CC1(C)C → C=CCC(C)(C)C(C)=O

Start (Å)
C 0.260 1.930 -1.477
C -0.157 0.820 -0.871
O -0.873 -0.129 -1.542
C -0.993 -1.321 -0.749
C 0.002 -2.357 -1.228
C -0.798 -0.850 0.692
C 0.054 0.427 0.580
C -0.445 1.516 1.527
C 1.533 0.158 0.867
H 0.789 2.684 -0.914
H 0.070 2.097 -2.525
H -2.005 -1.689 -0.913
H -0.171 -2.579 -2.279
H -0.105 -3.278 -0.656
H 1.025 -1.998 -1.120
H -1.767 -0.610 1.132
H -0.322 -1.609 1.311
H -0.380 1.173 2.562
H -1.480 1.776 1.310
H 0.160 2.418 1.431
H 1.656 -0.159 1.904
H 1.939 -0.618 0.222
H 2.119 1.063 0.712

Saddle point (Å), 229 kJ/mol above the start
C 0.561 1.109 -1.698
C -0.463 0.768 -0.813
O -1.506 0.198 -1.242
C -0.558 -1.655 -0.663
C 0.592 -1.701 -1.472
C -0.433 -1.089 0.716
C -0.198 0.480 0.655
C -1.251 1.172 1.516
C 1.200 0.845 1.138
H 0.286 1.247 -2.736
H 1.463 1.596 -1.352
H -1.487 -2.094 -0.987
H 0.525 -2.228 -2.415
H 1.532 -1.841 -0.947
H 0.772 -0.438 -1.722
H -1.333 -1.292 1.292
H 0.415 -1.544 1.231
H -1.105 2.253 1.509
H -2.247 0.952 1.137
H -1.180 0.824 2.548
H 1.310 0.577 2.190
H 1.379 1.916 1.048
H 1.972 0.319 0.576

Product (Å), 8 kJ/mol from the start
C -0.002 1.524 -1.860
C -0.893 0.959 -0.785
O -2.093 0.896 -0.944
C 0.031 -1.839 -0.642
C 1.057 -2.687 -0.583
C -0.526 -1.103 0.535
C -0.270 0.422 0.511
C -1.012 1.056 1.689
C 1.224 0.708 0.632
H -0.612 1.829 -2.705
H 0.562 2.376 -1.483
H -0.448 -1.660 -1.599
H 1.419 -3.196 -1.465
H 1.555 -2.899 0.354
H 0.724 0.774 -2.173
H -1.608 -1.249 0.577
H -0.096 -1.503 1.457
H -0.823 2.129 1.737
H -2.084 0.898 1.593
H -0.669 0.609 2.624
H 1.590 0.310 1.579
H 1.425 1.779 0.625
H 1.798 0.240 -0.166

Bond lengths, start to saddle to product (Å; atoms in order): O3–C4 1.44, 2.16, 3.48; C5–H15 1.09, 1.30, 3.82; C1–H15 4.02, 1.56, 1.09


CC[C@@]12C[C@@H]1CO2 → C=CCC(=O)CC

Start (Å)
C -2.195 -0.603 0.531
C -1.135 -0.560 -0.566
C 0.141 0.015 -0.060
C 1.225 -0.696 0.674
C 1.558 0.096 -0.573
C 1.464 1.568 -0.232
O 0.134 1.397 0.328
H -2.369 0.395 0.926
H -1.874 -1.240 1.353
H -3.139 -0.989 0.148
H -1.486 0.046 -1.403
H -0.936 -1.563 -0.947
H 1.248 -1.770 0.543
H 1.541 -0.329 1.642
H 2.014 -0.338 -1.447
H 2.169 1.960 0.502
H 1.420 2.218 -1.105

Saddle point (Å), 147 kJ/mol above the start
C -2.098 -0.677 0.937
C -1.381 -0.535 -0.411
C -0.043 0.074 -0.212
C 1.166 -0.621 0.285
C 2.110 0.162 -0.593
C 1.652 1.532 -0.405
O 0.066 1.362 -0.382
H -2.247 0.300 1.393
H -1.519 -1.292 1.625
H -3.071 -1.143 0.798
H -1.973 0.065 -1.100
H -1.236 -1.521 -0.854
H 1.129 -1.693 0.110
H 1.312 -0.436 1.360
H 2.250 -0.182 -1.611
H 1.845 1.966 0.577
H 1.822 2.246 -1.202

Product (Å), -138 kJ/mol from the start
C -1.826 -0.961 1.240
C -1.784 -0.715 -0.266
C -0.655 0.188 -0.718
C 0.731 -0.122 -0.179
C 1.804 0.719 -0.787
C 2.683 1.420 -0.075
O -0.846 1.096 -1.495
H -1.894 -0.023 1.789
H -0.942 -1.493 1.585
H -2.694 -1.564 1.499
H -2.711 -0.268 -0.619
H -1.660 -1.667 -0.788
H 0.915 -1.188 -0.359
H 0.717 -0.001 0.906
H 1.840 0.748 -1.869
H 2.657 1.423 1.006
H 3.448 2.014 -0.554

Changing bonds at start, saddle and product (Å; atoms numbered as listed): C3–C5 1.51, 2.19, 2.52; C6–O7 1.45, 1.59, 3.82